Calculated reactions, lowest barriers found (electronic energies, gas phase; reactants and products apart; closed-shell steps only)

**COC(=N)CNN**
  COC(=N)C=N.N   activation energy 63 ± 1 kcal/mol   ΔE -11 ± 1 kcal/mol
  CO.N#CCNN   activation energy 65 ± 1 kcal/mol   ΔE 15 ± 1 kcal/mol
  CO.N=C1CNN1   activation energy 68 ± 1 kcal/mol   ΔE 30 ± 1 kcal/mol
  COC1(N)CNN1   activation energy 72 ± 1 kcal/mol   ΔE 18 ± 1 kcal/mol
  CNNCC(=N)O   activation energy 82 ± 1 kcal/mol   ΔE -4 ± 1 kcal/mol
**OC1(F)CNC1.OCC[SiH3]**
  F.O=C1CNC1.OCC[SiH3]   activation energy 33 ± 1 kcal/mol   ΔE 8 ± 1 kcal/mol
  OC(F)CNCOCC[SiH3]   activation energy 51 ± 1 kcal/mol   ΔE -22 ± 1 kcal/mol
**CN(C#N)C1(C)CC1**
  C=CC(C)N(C)C#N   activation energy 67 ± 1 kcal/mol   ΔE -4 ± 1 kcal/mol
  C=C1CC1.CN=C=N   activation energy 68 ± 1 kcal/mol   ΔE 38 ± 1 kcal/mol
  CC1=CC1.CN=C=N   activation energy 70 ± 1 kcal/mol   ΔE 50 ± 1 kcal/mol
  CN1[C]N[C@H]2C[C@]21C   activation energy 77 ± 1 kcal/mol   ΔE 18 ± 1 kcal/mol
  CN1[C]NCC12CC2   activation energy 79 ± 1 kcal/mol   ΔE 21 ± 1 kcal/mol
  CN1N=C1C1(C)CC1   activation energy 87 ± 2 kcal/mol   ΔE 47 ± 1 kcal/mol
  CN1C(=N)CC12CC2   activation energy 98 ± 1 kcal/mol   ΔE 10 ± 1 kcal/mol
**C#C[C@](C)(N)[C@@H](O)[C@H](C)CC**
  C#C.CC[C@@H](C)[C@H](O)C(C)=N   activation energy 58 ± 1 kcal/mol   ΔE 16 ± 1 kcal/mol
**CCC(=N)N.CCC1=C2[CH-][NH+]21**
  CCC(=N)N/C=C1/NC1CC   activation energy 6 ± 1 kcal/mol   ΔE -101 ± 1 kcal/mol
**CC(C)C(=S)/C=C\F**
  CC(C)=C(S)/C=C\F   activation energy 61 ± 1 kcal/mol   ΔE 3 ± 1 kcal/mol
**CC1(N)C[SiH2]1.CSC(C)=O**
  CC=O.CS[Si@H]1C[C@]1(C)N   activation energy 39 ± 1 kcal/mol   ΔE -8 ± 1 kcal/mol
**C/C(=C(\O)CO)C(Cl)CC[SiH3]**
  C[C@H]([C@@H](Cl)CC[SiH3])[C@H](O)C=O   activation energy 60 ± 1 kcal/mol   ΔE -3 ± 1 kcal/mol
  C[C@H](C(=O)CO)[C@H](Cl)CC[SiH3]   activation energy 64 ± 1 kcal/mol   ΔE -10 ± 1 kcal/mol
  C[C@H]([C@H](Cl)CC[SiH3])[C@@]1(O)CO1   activation energy 66 ± 1 kcal/mol   ΔE 10 ± 1 kcal/mol
  C=C(O)/C(C)=C(\Cl)CC[SiH3].O   activation energy 77 ± 1 kcal/mol   ΔE 14 ± 1 kcal/mol
  CC(=C=O)C(Cl)CC[SiH3].CO   activation energy 105 ± 1 kcal/mol   ΔE 22 ± 1 kcal/mol
**CCC1(NS)SC1=C=O**
  CC/C(N[S-])=C(/S)C#[O+]   activation energy 7 ± 1 kcal/mol   ΔE -17 ± 1 kcal/mol
  CC/C(NS)=C1\SC1=O   activation energy 11 ± 1 kcal/mol   ΔE -8 ± 1 kcal/mol
  CC/C(NS)=C(/[S-])C#[O+]   activation energy 14 ± 1 kcal/mol   ΔE -13 ± 1 kcal/mol
  CC/C(=[NH+]\S)SC#C[O-]   activation energy 37 ± 1 kcal/mol   ΔE 5 ± 1 kcal/mol
**CC(C)(N)B(O)CC1=[S+][BH2-]1**
  CC1(C)[NH2+][BH2-]C(=S)CB1O   activation energy 10 ± 1 kcal/mol   ΔE -22 ± 1 kcal/mol
  CC1(C)[NH2+][BH2-]OB1CC=S   activation energy 55 ± 1 kcal/mol   ΔE -37 ± 1 kcal/mol
**C=CC1N[SiH2]1.CC(=S)CCF**
  CC(CCF)SC/C=C1/N[SiH2]1   activation energy 25 ± 1 kcal/mol   ΔE -17 ± 1 kcal/mol
  C/C(=C\CF)S[C@H](C)[C@H]1N[SiH2]1   activation energy 30 ± 1 kcal/mol   ΔE -18 ± 1 kcal/mol
**C[SiH]1CCCCC1=O**
  C[SiH]1CCCC1.[C-]#[O+]   activation energy 52 ± 1 kcal/mol   ΔE 2 ± 1 kcal/mol
  C[SiH]1CCCC=C1O   activation energy 66 ± 1 kcal/mol   ΔE 4 ± 1 kcal/mol
  C=CC[SiH](C)C(=C)O   activation energy 67 ± 1 kcal/mol   ΔE 23 ± 1 kcal/mol
  C=CCC[SiH](C)C=O   activation energy 71 ± 1 kcal/mol   ΔE 26 ± 1 kcal/mol
  O[C@]12CCCC[Si@H]1C2   activation energy 72 ± 2 kcal/mol   ΔE 31 ± 1 kcal/mol
  C[Si@]12CCCC[C@H]1O2   activation energy 75 ± 2 kcal/mol   ΔE -5 ± 1 kcal/mol